Computed barriers and reaction energies (gas phase, no zero-point energy; products apart; closed-shell steps only)

CSC(=O)[CH2:1][S+:2](C)[BH-:3](C)C → CSC(=O)[CH3:1].C[S:2][B:3](C)C (fragmentation): broken C1–S2, B3–H4; formed C1–H4; energy change -20.8 ± 0.7 kcal/mol   activation energy 69.9 ± 0.7 kcal/mol

CC/C(N)=C1/C[CH:1]=C1/C=N\[CH3:2] → CC/C(N)=C1/C[CH2:1]/C1=C\N=[CH2:2] ([1,5] hydrogen shift): broken C2–H3; formed C1–H3; energy change -7.5 ± 0.8 kcal/mol   activation energy 33.0 ± 0.8 kcal/mol

CC/C(N)=[C:1]1\C(/C=N\C)=C[CH2:2]1 → CCC(N)=[C:1]=C(C=[CH2:2])/C=N\C (ring opening): broken C1–C2; energy change 6.3 ± 0.8 kcal/mol   activation energy 41.6 ± 0.8 kcal/mol

CC/C(N)=C1/CC=C1/C=[N:1]\[CH3:2] → CC/C(N)=C1/CC=C1[CH-][NH+:1]=[CH2:2] ([1,2] hydrogen shift): broken C2–H3; formed N1–H3; energy change 21.9 ± 0.8 kcal/mol   activation energy 66.4 ± 0.8 kcal/mol

C/N=C\C1=[CH:2]C/C1=C(\N)[CH2:1]C → C/N=C\C1=C(C(/N)=[CH:1]\C)C[CH2:2]1 ([1,5] hydrogen shift): broken C1–H3; formed C2–H3; energy change -2.8 ± 0.8 kcal/mol   activation energy 74.3 ± 0.8 kcal/mol

CC(C)N=[C:4]=C=[N:3][C:2](=N)N=[CH2:1] → CC(C)/N=[C:4](/C#[N:3])[CH2:1]N=[C:2]=N ([3,3] sigmatropic shift): broken C2–N3; formed C1–C4; energy change -46.5 ± 0.8 kcal/mol   activation energy 8.7 ± 0.8 kcal/mol

C=NC(=N)N=[C:1]=C=N[CH:2](C)C → C=NC(=N)/N=[CH:1]\[C]N=[C:2](C)C ([1,4] hydrogen shift): broken C2–H3; formed C1–H3; energy change -4.0 ± 0.8 kcal/mol   activation energy 38.9 ± 0.8 kcal/mol

C=N[C:1](=[NH:2])[N:3]=C=C=NC(C)C → C=N[C:1]#[N:2].CC(C)N=C=C=[NH:3] (fragmentation): broken C1–N3, N2–H4; formed N3–H4; energy change 14.8 ± 0.8 kcal/mol   activation energy 59.3 ± 0.8 kcal/mol

C/C=[C:1](/[CH2:2]NC)[O:3]CCC → CC=[C:1]=[CH:2]NC.CCC[OH:3] (fragmentation): broken C1–O3, C2–H4; formed O3–H4; energy change 27.6 ± 0.7 kcal/mol   activation energy 82.7 ± 0.7 kcal/mol

CC(C)C1=C[CH2:1][CH:2]1OF → CC(C)/C(C=[CH2:1])=[CH:2]\OF (ring opening): broken C1–C2; energy change -5.4 ± 0.7 kcal/mol   activation energy 30.2 ± 0.7 kcal/mol

CC(C)[C:1]1=CC[CH:2]1[O:3][F:4] → CC(C)[C:1]1=CC[CH:2]([F:4])[O:3]1 (rearrangement): broken C1–C2, O3–F4; formed C1–O3, C2–F4; energy change -102.3 ± 0.6 kcal/mol   activation energy 30.8 ± 0.7 kcal/mol

CC(C)C1=C[CH2:1][CH:2]1[O:3][F:4] → CC(C)C1=C[CH2:1][O:3][CH:2]1[F:4] (rearrangement): broken C1–C2, O3–F4; formed C1–O3, C2–F4; energy change -97.7 ± 0.6 kcal/mol   activation energy 31.0 ± 0.7 kcal/mol

CC(C)C1=CC[CH:1]1[O:2][F:3] → CC(C)C1=CC[C:1]1=[O:2].[FH:3] (loss of hydrogen fluoride): broken C1–H4, O2–F3; formed F3–H4; energy change -79.5 ± 0.6 kcal/mol   activation energy 37.9 ± 0.6 kcal/mol

CC[Si@H](C)[C@:1](C)([OH:2])[SH:3] → CC[SiH](C)[C:1](C)=[S:3].[OH2:2] (loss of water): broken C1–O2, S3–H4; formed O2–H4; energy change 9.3 ± 0.6 kcal/mol   activation energy 39.7 ± 0.6 kcal/mol

CC[Si@H](C)[C@:1](C)([OH:2])[SH:3] → CC[SiH](C)[C:1](C)=[O:2].[SH2:3] (loss of hydrogen sulfide): broken C1–S3, O2–H4; formed S3–H4; energy change 12.5 ± 0.6 kcal/mol   activation energy 47.1 ± 0.6 kcal/mol

CC[Si@H](C)[C@@:1](O)([CH3:2])[SH:3] → CC[SiH](C)[C:1](O)=[S:3].[CH4:2] (loss of methane): broken C1–C2, S3–H4; formed C2–H4; energy change 4.8 ± 0.6 kcal/mol   activation energy 80.3 ± 2.1 kcal/mol